Isomers by computed energy, kcal/mol (gas phase, electronic energies; best shapes found; ±0.6 kcal/mol)

isomer,energy
COC(=O)CC(=O)OP(=O)(O)O,0.0
CO/C(O)=C/C(=O)OP(=O)(O)O,7.8
COC(=O)/C=C(/O)OP(=O)(O)O,18.6
CO/C([O-])=C/C(=O)O[P+](O)(O)O,26.4

isomer,energy
C[C@@H]([SiH2]Cl)[C@H](C)F,0.0
C[C@H](F)[C@](C)([SiH3])Cl,38.4
C[C@@H](Cl)[C@](C)(F)[SiH3],41.2

isomer,energy
C/C=N\C(C)=N/C(N)=O,0.0
CC1N=CCOC(=N)N1,21.5
CC1N=CCOC(N)=N1,23.9
C=C/N=C\COC(=N)N,33.0
CC(N=C=N)/N=C\CO,37.2
C=CN1C(C)N1C(N)=O,44.4

isomer,energy
OB(O)/C=C/OCc1cccs1,0.0
C=C1SC=C[C@H]1[C@@H](C=O)B(O)O,4.8
C=C=CC(=S)CO/C=C/B(O)O,47.0